Calculated relative energies of isomers, kJ/mol (electronic energies, gas phase; best shapes found; ±3 kJ/mol)

| isomer | energy |
|---|---|
| BCC1CO/C1=C\C#C | 0 |
| C#C[C@@H]1BC[C@@H]2CO[C@H]21 | 22 |
| B[C@@H]1[C@H]2CO[C@@]12C=C=C | 39 |
| BCC1=C(C=C=C)OC1 | 40 |

---

| isomer | energy |
|---|---|
| CC1=PC[C@H](C=O)[C@H]1C | 0 |
| C[C@@H]1[C@@H](C=O)CP2C[C@@H]12 | 13 |
| C[C@H]1C=CPC[C@@H]1C=O | 16 |

---

| isomer | energy |
|---|---|
| NC1(Cl)CCCC1=O | 0 |
| C=CC(N)(Cl)C(C)=O | 76 |
| C=C[C@@]1(Cl)N[C@@]1(C)O | 171 |

---

| isomer | energy |
|---|---|
| C=NC(N)C=N | 0 |
| C=NN/C=C\N | 62 |
| CN1NC1C=N | 117 |
| C/N=[NH+]/[CH-]C=N | 122 |
| CN1[C@@H]2[C@@H](N)N21 | 200 |

---

| isomer | energy |
|---|---|
| C=CC(=C)P(F)C=O | 0 |
| C=C=C1COCP1F | 33 |
| C#CC(=C)P(F)CO | 81 |
| C=C1C#P(F)COC1 | 222 |

---

| isomer | energy |
|---|---|
| CN[C@@H]1[C@@H](S)SC[C@H]1C(C)C | 0 |
| C/N=C/C(S)SCCC(C)C | 51 |
| CNCC(CSC=S)C(C)C | 55 |
| CN/C(=C\S)C(CS)C(C)C | 57 |
| CN[C@H](C=S)[C@@H](CS)C(C)C | 82 |
| CN[C@H](CS)[C@@H](C=S)C(C)C | 86 |